Calculated reactions, lowest barriers found (gas phase, electronic energies; products apart; ±0.5 kcal/mol)

reactant: CC(=C=O)SCO
product: C=O.CC1SC1=O
reaction energy: +16 kcal/mol
barrier: 34 kcal/mol

reactant: CC(=C=O)SCO
product: CC(=C\[O-])/[S+]=C/O
reaction energy: +29 kcal/mol
barrier: 45 kcal/mol

reactant: CC(=C=O)SCO
product: C=O.CC(=S)C=O
reaction energy: +16 kcal/mol
barrier: 48 kcal/mol

reactant: CC(=C=O)SCO
product: C=O.CC(S)=C=O
reaction energy: +20 kcal/mol
barrier: 54 kcal/mol

reactant: CC(=C=O)SCO
product: C=O.CC1=C(O)S1
reaction energy: +54 kcal/mol
barrier: 55 kcal/mol